Calculated start, saddle point and product (gas phase, electronic energies; ±1.2 kcal/mol)

Nc1ccno1 → N=C=CC(N)=O

10
reactant, positions in Å
C -0.22 0.59 0.60
C -0.02 -0.12 -0.54
O 0.28 -1.39 -0.26
N 0.29 -1.56 1.14
C -0.01 -0.38 1.61
N -0.13 0.18 -1.87
H -0.48 1.63 0.71
H -0.07 -0.26 2.68
H -0.00 1.15 -2.09
H 0.41 -0.43 -2.47

10
transition state, 52 kcal/mol above the reactant
C -0.18 0.48 0.51
C 0.06 -0.32 -0.68
O 0.34 -1.52 -0.60
N 0.25 -1.51 1.93
C -0.02 -0.36 1.56
N -0.09 0.30 -1.89
H -0.45 1.52 0.56
H -0.10 -0.27 2.73
H -0.05 1.30 -1.93
H 0.27 -0.20 -2.68

10
product, -16 kcal/mol relative to the reactant
C -0.21 0.40 0.37
C 0.09 -0.40 -0.83
O 0.35 -1.59 -0.80
N -0.39 -0.78 2.60
C -0.24 -0.20 1.54
N 0.04 0.30 -2.01
H -0.41 1.46 0.32
H 0.43 -0.90 3.19
H -0.00 1.30 -2.01
H 0.37 -0.17 -2.83

Changing bonds at start, saddle and product (Å; atoms numbered as listed): O3-N4 1.41, 2.53, 3.57; C5-H8 1.08, 1.17, 1.91; N4-H8 2.05, 1.52, 1.01